Computed barriers for different R in [R]C1=CC1 with nitrone (electronic energies, gas phase; reactants and products apart; lowest routes found; from a machine-learned potential, ±0.03 eV)

R = acetoxy: C=[N+](C)[O-].CC(=O)OC1=CC1 → C=C(C=O)OC(C)=O.C=NC

| R | barrier (eV) | reaction energy (eV) |
|---|---|---|
| phenyl | 1.38 | -3.06 |
| acetoxy | 1.16 | -3.34 |
| mercapto | 1.36 | -3.25 |
| methoxy | 1.19 | -3.29 |
| acetyl | 1.26 | -3.16 |
| 4-cyanophenyl | 1.36 | -3.06 |
| methyl | 1.57 | -3.23 |